[1,5] hydrogen shift: 15 computed examples (electronic energies, gas phase; closed-shell steps only; ±0.6 kcal/mol)

barrier, reaction energy in kcal/mol
- CC1=CC(=O)/C(=C/O)C1=O → CC1=CC(=O)C(C=O)=C1O: 8, 6
- NC1N=NC(Cl)=N1 → Nc1nc(Cl)n[nH]1: 25, -34
- C#CC(N)C(=C=C)N=C=C=C → C#C/C(=N\C=C=C)C(N)C#C: 39, -9
- C/C=C\P(C)(C)=O → C=CC=P(C)(C)O: 42, 32
- CCC1=C(S)CCC(F)=N1 → CCC1=NC(F)=CCC1S: 49, 6
- CC#C/C=C\CCO → CC=C=C/C=C\CO: 53, 5
- NC(=O)/C=C\CCO → [NH3+]/C([O-])=C\C=C\CO: 56, 43
- CC#CC(=N)CN → C=C=C=C(N)CN: 58, 11
- C=C(F)C(/C=C/C)=C(/O)Cl → C/C=C/C(C(=O)Cl)=C(\C)F: 72, -17
- CC/C=C/C(=O)OO → C/C=C\C=C(/O)OO: 75, 26
- C=C1C/C1=C1\SC=C1O → C=C1C=C1C1=C(O)CS1: 80, 1
- [SiH3]/C=C/c1cccs1 → [SiH2]=C/C=C1/CC=CS1: 84, 34
- C1CC2=NCCC2=N1 → C1=NC2=C(C1)NCC2: 95, 11
- C=Cc1ccccc1 → C=C=C1C=CCC=C1: 108, 41
- C=Cc1ccncc1 → C=C=C1C=CNC=C1: 115, 35